Computed reactions and their energies (electronic energies, gas phase; reactants and products apart; machine-learned potential)

{
  "reactant": "C=C(C)C#C/C(C)=N/C",
  "reactions_kcal_mol": [
    {
      "product": "CC1=C=C=C(C)N(C)C1",
      "reaction_energy": 40.4,
      "error": 0.6,
      "type": "ring closure (ring of 6)"
    },
    {
      "product": "C/N=C1\\CC1=C=C(C)C",
      "reaction_energy": 27.9,
      "error": 0.6
    }
  ]
}

* * *

{
  "reactant": "CC=C=NC(Cl)NCC",
  "reactions_kcal_mol": [
    {
      "product": "CC=C=N/C=N\\CC.Cl",
      "reaction_energy": 13.6,
      "error": 0.6,
      "type": "loss of hydrogen chloride"
    },
    {
      "product": "CC#C/N=C/NCC.Cl",
      "reaction_energy": 14.0,
      "error": 0.6,
      "type": "loss of hydrogen chloride"
    },
    {
      "product": "CC/N=C\\Cl.CCC#N",
      "reaction_energy": -12.3,
      "error": 0.6
    },
    {
      "product": "C/C=C\\N=C\\Cl.CC=N",
      "reaction_energy": 7.5,
      "error": 0.6
    },
    {
      "product": "C/C=C1\\[N-]C(Cl)[NH+]1CC",
      "reaction_energy": 29.9,
      "error": 0.6,
      "type": "ring closure (ring of 4)"
    },
    {
      "product": "CC/N=C\\Cl.CC=C=N",
      "reaction_energy": 15.2,
      "error": 0.6
    }
  ]
}

* * *

{
  "reactant": "C#CC(=S)/C(S)=C(/C)Cl",
  "reactions_kcal_mol": [
    {
      "product": "C#C[C@@]1(S)C(=S)[C@@]1(C)Cl",
      "reaction_energy": 21.6,
      "error": 0.7
    },
    {
      "product": "C=C1[S+]=C1/C([S-])=C(/C)Cl",
      "reaction_energy": 20.9,
      "error": 2.1
    },
    {
      "product": "CC1(Cl)C=C=C([S-])C1=[SH+]",
      "reaction_energy": 19.8,
      "error": 2.1,
      "type": "ring closure (ring of 5)"
    },
    {
      "product": "C/C(Cl)=C1\\SC=C=C1S",
      "reaction_energy": 10.3,
      "error": 2.1
    }
  ]
}

* * *

{
  "reactant": "CC#CC#N.[CH2-][S+](C)C",
  "reactions_kcal_mol": [
    {
      "product": "C/C(=[C-]/C#N)C[S+](C)C",
      "reaction_energy": -24.4,
      "error": 0.6,
      "type": "addition"
    },
    {
      "product": "[CH2-][S+](C)CC(C)=C=C=N",
      "reaction_energy": -0.1,
      "error": 0.6,
      "type": "addition"
    }
  ]
}